Lowest calculated barriers found (gas phase, no zero-point energy; products apart; closed-shell steps only; machine-learned potential)

{
 "reactant": "CSCC(=N)OCCN",
 "reactions_kcal_mol": [
  {
   "product": "C=CN.CSCC(N)=O",
   "barrier": 49.8,
   "reaction_energy": -1.9,
   "error": 0.6
  },
  {
   "product": "CSCC(=N)NCCO",
   "barrier": 51.5,
   "reaction_energy": -6.1,
   "error": 0.7
  },
  {
   "product": "C=C(N)OCCN.C=S",
   "barrier": 52.2,
   "reaction_energy": 37.0,
   "error": 0.6
  },
  {
   "product": "CS/C=C(/N)OCCN",
   "barrier": 68.4,
   "reaction_energy": 12.9,
   "error": 0.6,
   "type": "[1,3] hydrogen shift"
  },
  {
   "product": "CSC.N=C1NCCO1",
   "barrier": 91.1,
   "reaction_energy": 4.5,
   "error": 0.6
  },
  {
   "product": "C=N.COC(=N)CSC",
   "barrier": 111.7,
   "reaction_energy": 23.5,
   "error": 0.6
  }
 ]
}
{
 "reactant": "CC1(C(=C=O)C(F)=S)CC1",
 "reactions_kcal_mol": [
  {
   "product": "CC1(C2=C(F)SC2=O)CC1",
   "barrier": 8.2,
   "reaction_energy": 6.0,
   "error": 0.7,
   "type": "ring closure (ring of 4)"
  },
  {
   "product": "CC12CCSC(F)=C1C2=O",
   "barrier": 68.4,
   "reaction_energy": 19.8,
   "error": 0.8
  },
  {
   "product": "C[C@]12CCS[C@@]1(F)C2=C=O",
   "barrier": 69.8,
   "reaction_energy": 7.6,
   "error": 2.1
  },
  {
   "product": "C=C1CC1.O=C=C=C(F)S",
   "barrier": 76.5,
   "reaction_energy": 61.1,
   "error": 0.7
  },
  {
   "product": "CC1=CC1.O=C=C=C(F)S",
   "barrier": 80.7,
   "reaction_energy": 72.5,
   "error": 0.7
  },
  {
   "product": "CC1=CC1.O=C=CC(F)=S",
   "barrier": 101.0,
   "reaction_energy": 51.0,
   "error": 0.7
  }
 ]
}
{
 "reactant": "C#CCCOC(=N)CC(C)C",
 "reactions_kcal_mol": [
  {
   "product": "C#CC=C.CC(C)CC(N)=O",
   "barrier": 56.5,
   "reaction_energy": 1.9,
   "error": 0.8
  },
  {
   "product": "C#CCCO.CC(C)CC#N",
   "barrier": 66.2,
   "reaction_energy": 9.3,
   "error": 0.8
  }
 ]
}